Calculated relative energies of isomers, kcal/mol (electronic energies, gas phase; best shapes found; from a machine-learned potential, ±0.5 kcal/mol)

NSNNC(=O)Br ≈ [NH-]/C(O)=N\[S+](N)Br < NSN(N)C(=O)Br < N=C(O)N(Br)SN < NSN1NC1(O)Br
0, 0, 5, 10, 38

O=CCC(O)O < O/C=C\C(O)O < O/C=C/C(O)O < O[C@H]1C[C@@H](O)O1 < O[C@H]1C[C@H](O)O1
0, 6, 10, 12, 13